Easiest reactions found, calculated (electronic energies, gas phase; reactants and products apart; closed-shell steps only; machine-learned potential, ±3 kJ/mol)

From CCB/N=C/N.Cn1cccn1

| product | barrier (kJ/mol) | reaction energy (kJ/mol) |
|---|---|---|
| CCBN(C=N)C1CC=NN1C | 184 | 20 |

From O=C=NC#C[C@@H]1C[C@@H]1F

| product | barrier (kJ/mol) | reaction energy (kJ/mol) |
|---|---|---|
| C=C(F)CC#CN=C=O | 264 | -48 |

From CC(CF)N=C=C=O

| product | barrier (kJ/mol) | reaction energy (kJ/mol) |
|---|---|---|
| C=CCF.N#CC=O | 113 | -46 |
| C=CC.N#CC(=O)F | 251 | -112 |
| C=C(C)N=C=C=O.F | 254 | 42 |
| [C-]#[N+]C(C)CC(=O)F | 279 | -197 |